Easiest reactions found, calculated (electronic energies, gas phase; products apart; from a machine-learned potential, ±3 kJ/mol)

CC=C=CC(C)(O)C(=O)OC
- CC=C=C[C@]1(C)O[C@]1(O)OC: reaction energy +126 kJ/mol   barrier 226 kJ/mol
- CC=C=CC(C)=O.CO.[C-]#[O+]: reaction energy +106 kJ/mol   barrier 248 kJ/mol
- CC#C/C=C(\C)O.COC=O: reaction energy +81 kJ/mol   barrier 308 kJ/mol
- C=C=CC.COC(=O)C(C)=O: reaction energy +75 kJ/mol   barrier 362 kJ/mol
- C.CC=C=CC(=O)C(=O)OC: reaction energy +55 kJ/mol   barrier 394 kJ/mol
O=C1[C@H]2CN[C@H](C2)[C@H]1O
- O=C1[C@H]2C[C@H](CN2)[C@@H]1O: reaction energy +17 kJ/mol   barrier 229 kJ/mol
- O/C=C(\O)C1CC=NC1: reaction energy +52 kJ/mol   barrier 231 kJ/mol
- O=C1[C@H](O)[C@H]2[CH-][C@@H]1C[NH2+]2: reaction energy +251 kJ/mol   barrier 304 kJ/mol
- OC1=C2CN[C@H](C2)[C@H]1O: reaction energy +244 kJ/mol   barrier 352 kJ/mol
- OC1=C(O)[C@H]2C[C@@H]1CN2: reaction energy +70 kJ/mol   barrier 355 kJ/mol
- O[C@@H]1[C@H]2C[C@@H]3CN2[C@@]31O: reaction energy +176 kJ/mol   barrier 374 kJ/mol
- O=CC(=O)C1CCNC1: reaction energy +38 kJ/mol   barrier 382 kJ/mol